Computed reactant, transition state and product (gas phase, no zero-point energy; from a machine-learned potential, ±0.03 eV)

C=C=NC(=N)OC(N)O → C=C=NC(N)=O.NC=O

16
reactant, positions in Å
C 2.892 -0.160 -1.541
C 2.314 -0.147 -0.370
N 1.881 -0.146 0.781
C 0.502 0.044 1.044
N 0.058 0.255 2.216
O -0.278 -0.021 -0.030
C -1.738 0.023 0.249
N -2.437 -0.121 -0.959
O -2.067 1.224 0.810
H 2.982 -1.086 -2.084
H 3.260 0.757 -1.970
H 0.825 0.237 2.877
H -1.908 -0.823 0.916
H -2.290 0.689 -1.545
H -2.152 -0.955 -1.451
H -1.600 1.246 1.659

16
transition state, 0.31 eV above the reactant
C 3.441 0.497 -1.121
C 2.578 0.007 -0.265
N 1.842 -0.494 0.572
C 0.466 -0.117 0.683
N 0.078 0.598 1.694
O -0.310 -0.568 -0.217
C -2.146 -0.247 0.288
N -2.883 -0.562 -0.783
O -2.131 0.994 0.652
H 3.551 0.043 -2.091
H 4.025 1.364 -0.858
H 0.833 0.845 2.316
H -2.017 -1.026 1.030
H -2.951 0.147 -1.493
H -2.827 -1.509 -1.109
H -1.303 1.045 1.305

16
product, -1.02 eV relative to the reactant
C 4.096 -0.482 -0.615
C 3.107 -0.319 0.224
N 2.239 -0.160 1.074
C 0.860 -0.040 0.658
N 0.207 0.853 1.413
O 0.382 -0.702 -0.238
C -2.687 0.211 -0.265
N -3.858 -0.005 -0.893
O -2.545 1.030 0.630
H 4.366 -1.476 -0.933
H 4.623 0.375 -1.002
H 0.690 1.298 2.169
H -1.856 -0.409 -0.621
H -4.670 0.518 -0.619
H -3.930 -0.695 -1.615
H -0.780 1.021 1.237

Bond lengths, start to saddle to product (Å; atoms in order): O6-C7 1.49, 1.93, 3.20; O9-H16 0.97, 1.06, 1.87; N5-H16 2.01, 1.50, 1.02


O=C1N2CCC12Cl → ClC1=NCC1.[C-]#[O+] (retro-[2+1] cycloaddition)

11
reactant, positions in Å
O 0.729 -2.196 -1.303
C 0.369 -1.115 -0.965
N 0.805 0.209 -0.957
C 0.894 0.627 0.493
C -0.588 0.339 0.796
C -0.730 -0.240 -0.595
Cl -2.084 0.055 -1.607
H 1.158 1.676 0.544
H 1.626 0.035 1.037
H -1.164 1.254 0.892
H -0.835 -0.336 1.611

11
transition state, 1.23 eV above the reactant
O 0.636 -2.440 -0.966
C -0.006 -1.493 -0.878
N 0.742 0.428 -0.993
C 0.908 0.806 0.440
C -0.510 0.287 0.773
C -0.511 -0.142 -0.696
Cl -1.990 0.161 -1.698
H 1.063 1.875 0.575
H 1.716 0.266 0.937
H -1.256 1.058 0.934
H -0.614 -0.497 1.518

11
product, -1.05 eV relative to the reactant
O 0.180 -2.635 -0.108
C -0.420 -3.269 -0.825
N 0.689 0.703 -1.131
C 1.033 0.909 0.319
C -0.446 0.657 0.705
C -0.523 0.495 -0.780
Cl -1.844 0.116 -1.802
H 1.410 1.911 0.507
H 1.737 0.160 0.670
H -0.994 1.503 1.110
H -0.645 -0.242 1.282

Bond lengths, start to saddle to product (Å; atoms in order): C2-N3 1.39, 2.06, 4.13; C2-C6 1.45, 1.45, 3.76


C[C@@H](N)[C@@H](CS)CNC=O → C[C@@H](N)[C@@H](CS)C/N=C/O ([1,3] hydrogen shift)

24
reactant, positions in Å
C -1.803 -1.594 -0.119
C -1.178 -0.560 0.803
N -0.541 -1.247 1.932
C -0.147 0.327 0.092
C 0.522 1.313 1.045
S -0.604 2.390 1.975
C 0.928 -0.506 -0.616
N 1.893 0.285 -1.352
C 1.757 0.599 -2.661
O 2.511 1.312 -3.289
H -2.164 -1.132 -1.037
H -1.090 -2.376 -0.379
H -2.652 -2.067 0.373
H -1.976 0.106 1.145
H -0.489 -0.629 2.732
H -1.114 -2.029 2.222
H -0.681 0.903 -0.673
H 1.081 0.770 1.809
H 1.228 1.941 0.506
H -1.150 2.997 0.915
H 0.457 -1.181 -1.329
H 1.447 -1.123 0.116
H 2.685 0.691 -0.881
H 0.874 0.121 -3.115

24
transition state, 2.02 eV above the reactant
C -1.976 -1.173 -0.323
C -1.210 -0.505 0.807
N -0.657 -1.539 1.688
C -0.078 0.382 0.284
C 0.557 1.249 1.370
S -0.562 2.383 2.238
C 1.033 -0.428 -0.396
N 1.657 0.325 -1.466
C 1.776 -0.015 -2.712
O 2.354 0.934 -3.357
H -2.341 -0.429 -1.030
H -1.356 -1.889 -0.860
H -2.838 -1.712 0.071
H -1.908 0.152 1.335
H -0.394 -1.141 2.581
H -1.368 -2.230 1.890
H -0.511 1.049 -0.467
H 0.976 0.618 2.157
H 1.385 1.821 0.952
H -0.889 3.123 1.173
H 0.639 -1.360 -0.800
H 1.789 -0.702 0.341
H 2.259 1.342 -2.090
H 1.455 -0.943 -3.173

24
product, 0.44 eV relative to the reactant
C -2.007 -1.373 -0.219
C -1.229 -0.626 0.851
N -0.581 -1.602 1.735
C -0.181 0.322 0.260
C 0.449 1.229 1.316
S -0.701 2.353 2.160
C 0.937 -0.418 -0.477
N 1.753 0.524 -1.229
C 1.884 0.306 -2.462
O 2.612 1.102 -3.266
H -2.430 -0.679 -0.943
H -1.376 -2.089 -0.745
H -2.831 -1.927 0.233
H -1.940 0.004 1.396
H -0.314 -1.170 2.611
H -1.237 -2.334 1.972
H -0.695 0.960 -0.467
H 0.895 0.631 2.112
H 1.250 1.814 0.872
H -0.965 3.121 1.097
H 0.515 -1.190 -1.128
H 1.569 -0.921 0.254
H 2.969 1.800 -2.703
H 1.445 -0.525 -3.013

Bond lengths, start to saddle to product (Å; atoms in order): N8-H23 1.01, 1.34, 2.30; O10-H23 2.49, 1.33, 0.96